Isomers, calculated energies in kcal/mol (gas phase, electronic energies; best shapes found; ±0.6 kcal/mol)

CS[C@@H]1CC[C@H](C#N)C1 < CS[C@@H]1CC[C@@H]2C(=N)[C@@H]21 < CS[C@@H]1C[C@@H]2C(=N)[C@@H]2C1 < C=CC(CC=C=N)SC < CS[C@H]1C[C@H]2[C]N[C@@H]1C2
0.0, 35.7, 38.5, 42.2, 44.5

CSS[C@@H]1OCO[C@]1(C)Cl < CSSC(OCCl)C(C)=O < CSS/C(OCO)=C(\C)Cl < C=C(Cl)C(OCO)SSC
0.0, 2.9, 12.3, 14.4

CC1C=NC=C(C=N)S1 < CC1CN=CC(=C=N)S1 < C[C@@H]1CN=C[C@]2(C=N2)S1 < C[C@@H]1CN=C[C@@]2(C=N2)S1 < C=CC/N=C\C(=S)C=N
0.0, 12.0, 30.5, 31.1, 32.9

NC1COC(=O)C1(S)S < NC1=C(S)C(O)(S)OC1 < N[C@H](CO)[C@]1(S)SC1=O < N[C@@H]1CO[C@@]2(O)S[C@@]12S < N[C@@H]1CO[C@@]1(O)C(=S)S
0.0, 11.3, 25.3, 25.9, 27.4

CCC=C=CC(C)(N)C=O < C[C@@H]1C=C=C[C@](C)(N)[C@@H]1O < C/C([NH3+])=C\[C-]=C/C(C)C=O < C[C@@H]1C=C=[C-][C@](C)([NH3+])[C@@H]1O
0.0, 15.7, 57.8, 71.3

CC1=CC(C)C(Br)=C1Cl < C=C(C)C(Cl)(Br)C#CC < C=C=C1C(C)(C)C1(Cl)Br
0.0, 39.3, 54.7